Partners for NCCF: lowest computed barriers found (gas phase, no zero-point energy; reactants and products apart; closed-shell steps only; from a machine-learned potential)

barrier and reaction energy in kJ/mol
methylamine → CNCCN.F   253 ± 2   -25 ± 2
formic acid → OC(O)NCCF   150 ± 2   -8 ± 2
dimethylamine → CN(C)CCN.F   238 ± 2   -33 ± 2
cyclopentadiene → N[C@@H](CF)[C@H]1C=CCC1   210 ± 9   -83 ± 3
hydroxyborane → C=CN.OBF.[H][H]   167 ± 2   -98 ± 2
hydrogen chloride → Cl.N=CCF.[H][H]   203 ± 2   135 ± 1
silane → FCCN[SiH3].[H][H]   183 ± 1   -26 ± 2
N,N-dimethylvinylamine → CC(NCCF)N(C)C   208 ± 3   -60 ± 3
1-methoxybutadiene → CO/C=C\C(C)NCCF   224 ± 3   -60 ± 3
vinyl alcohol → CC(O)NCCF   223 ± 2   -88 ± 2
ozone → NC(CF)OOO   63 ± 9   -210 ± 2
1,3-butadiene → C/C=C\CNCCF   162 ± 2   -63 ± 2
hydrazine → F.NCCNN   255 ± 2   -31 ± 2